Substituent effects on [R]CC(=O)OC(=O)CCl, calculated (gas phase, electronic energies; products apart; lowest routes found; machine-learned potential, ±0.8 kcal/mol)

R = oxiranyl: O=C(CCl)OC(=O)CC1CO1 → O=C(O)CCl.O=C=CC1CO1

| R | barrier (kcal/mol) | reaction energy (kcal/mol) |
|---|---|---|
| phenyl | 39 | 23 |
| H | 39 | 27 |
| oxiranyl | 39 | 25 |
| amino | 41 | 30 |
| tert-butyl | 38 | 26 |
| isopropyl | 39 | 26 |